Calculated reaction energies (electronic energies, gas phase; reactants and products apart; closed-shell steps only; ±0.6 kcal/mol)

From C#CC1(N=O)CO1

| product | reaction energy (kcal/mol) | kind |
|---|---|---|
| C#CC#[N+][O-].C=O | -3.3 | retro-[2+1] cycloaddition |
| C#CC1=NOCO1 | -37.4 | [1,3] shift of a group |
| O=NC=C=C1CO1 | 6.7 | [1,3] shift of a group |
| C#CC(=O)CN=O | -21.4 |  |

From C[C@H](N=O)N[C@@]1(N)CN1

| product | reaction energy (kcal/mol) | kind |
|---|---|---|
| CC(N=O)NC(=N)CN | -24.9 |  |

From BC(=C)C#CO.ClCC1=CC1

| product | reaction energy (kcal/mol) | kind |
|---|---|---|
| BC(=C)C(=C=O)[C@H]1C[C@@H]1CCl | -83.5 | addition |
| BC1=C=C(O)[C@]2(CCl)C[C@@H]2C1 | -58.9 | [4+2] cycloaddition |

From C=C(S)C1=NC1=O.NC1[C@H]2C(=O)[C@H]12

| product | reaction energy (kcal/mol) | kind |
|---|---|---|
| C=C(SC(=O)[C@H]1C[C@@H]1N)C1=NC1=O | -50.5 |  |

From C[C@]1(F)N=C[C@@H]2S[Si@@H]21

| product | reaction energy (kcal/mol) | kind |
|---|---|---|
| CC1=N[C@@H]2S[C@@H]2[Si@H]1F | -42.0 |  |
| C/C(F)=N\C=C/[SiH]=S | -7.5 |  |
| CC1(F)N=CC2[SH+][Si-]21 | 23.3 | [1,2] hydrogen shift |
| C[SiH]1SC=CN=C1F | -20.9 |  |

From C[C@H](O)P(C)[C@@H](O)C=S

| product | reaction energy (kcal/mol) | kind |
|---|---|---|
| C=PC(C)O.O/C=C\S | 28.9 |  |
| CC(O)P(C)/C(O)=C\S | -1.0 | [1,3] hydrogen shift |
| C[C@@H]([C@@H](O)C=S)P(C)O | -19.0 |  |
| CP1[C@@H](O)C[C@H](S)[C@@H]1O | -13.4 |  |
| C=CP(C)C(O)C=S.O | 14.6 | loss of water |
| CC(O)P(C)C=C=S.O | 10.7 | loss of water |
| C.CP(C=O)C(O)C=S | 13.9 | loss of methane |

From C/C(N)=C(\CC(C)N)C(=O)F

| product | reaction energy (kcal/mol) | kind |
|---|---|---|
| CC(=N)C(=C=O)CC(C)N.F | 34.5 | loss of hydrogen fluoride |
| C/C(N)=C1\C[C@H](C)N[C@]1(O)F | 7.8 |  |

From COSC1CN1C

| product | reaction energy (kcal/mol) | kind |
|---|---|---|
| C=NCCSOC | -14.0 |  |
| C/N=C(/C)SOC | -23.0 |  |
| CN1CC1=S.CO | 4.7 | loss of methanol |
| C=NC(C)SOC | -15.7 |  |

From CC(C)C(O)(S)CN

| product | reaction energy (kcal/mol) | kind |
|---|---|---|
| CC(C)C(=S)CN.O | 14.3 | loss of water |
| CC(C)C(=O)CN.S | 11.0 | loss of hydrogen sulfide |
| CCC.NCC(O)=S | 11.6 |  |
| CC(C)=C(S)CN.O | 16.6 | loss of water |

From CCC(Cl)CPN

| product | reaction energy (kcal/mol) | kind |
|---|---|---|
| CC/C=C/PN.Cl | 19.8 | loss of hydrogen chloride |
| CC(CCl)CPN | 1.5 |  |
| CCC(C)Cl.N=P | 31.4 |  |

From C[C@H]1NNC[C@H]1P

| product | reaction energy (kcal/mol) | kind |
|---|---|---|
| C=C(P)C(C)NN | 13.1 |  |
| CNNC(C)C=P | 19.1 |  |
| C.PC1C=NNC1 | 6.3 | loss of methane |
| C=NNC(C)CP | 7.3 |  |

From CC1=C=C(F)C(=O)C(=O)SC1

| product | reaction energy (kcal/mol) | kind |
|---|---|---|
| C=C1CSC2(O)C(=O)C(F)=C12 | -4.2 |  |
| C=C(C)C1=C(F)C(=O)C(=S)O1 | -18.4 | [3,3] sigmatropic shift |
| CC(=C=C(F)C(O)=C=O)C=S | 24.9 |  |